Isomers by computed energy, kcal/mol (gas phase, no zero-point energy; best shapes found; ±0.5 kcal/mol)

isomer,energy
C=NC1=NCN=C1,0.0
C=NC/C=N\C#N,13.6
C1=NCC=NCN=1,26.6
C1=[N+]2C[N-]C2=NC1,52.4

isomer,energy
C=C(C)C(N)(Cl)CC,0.0
CC/C(Cl)=C(\C)CN,6.2
CCC1(Cl)NC1(C)C,12.2